Lowest calculated barriers found (gas phase, no zero-point energy; products apart; closed-shell steps only)

reaction, barrier, reaction energy (kcal/mol)
C=C1CC[C@](S)(Cl)[C@@H]1C -> C=C1CCC(=S)C1C.Cl | 41.6 ± 0.6 | 13.2 ± 0.6
C=C1CC[C@](S)(Cl)[C@@H]1C -> C=C(CC)CCC(=S)Cl | 75.8 ± 0.6 | 12.5 ± 0.6
C=C1CC[C@](S)(Cl)[C@@H]1C -> C=C(CC)C(C)C(=S)Cl | 78.1 ± 0.6 | 12.7 ± 0.6
PC1=CCC1 -> C=CC(=C)P | 35.1 ± 0.4 | -9.1 ± 0.3
PC1=CCC1 -> C1C[C@@H]2P[C@H]12 | 51.1 ± 2.0 | -2.5 ± 0.3
PC1=CCC1 -> P=C1C=CC1.[H][H] | 68.3 ± 0.4 | 33.3 ± 0.3
PC1=CCC1 -> C1=CCC[PH2]=1 | 70.8 ± 2.0 | 27.1 ± 0.4
PC1=CCC1 -> P=C1CCC1 | 75.3 ± 0.4 | -2.8 ± 0.3
PC1=CCC1 -> CCC=C=P | 77.7 ± 0.4 | -1.7 ± 0.3
CCOC(O)CF -> CCO.O=CCF | 44.2 ± 0.5 | 16.1 ± 0.5
CCOC(O)CF -> CCOC(C)=O.F | 69.5 ± 0.5 | -19.1 ± 0.5
CCOC(O)CF -> C=C.OC(O)CF | 70.8 ± 0.5 | 17.2 ± 0.5
CCOC(O)CF -> C=C(O)OCC.F | 73.6 ± 0.5 | 6.6 ± 0.5
CCOC(O)CF -> CCOCC(O)F | 74.1 ± 0.5 | -1.1 ± 0.5
CCOC(O)CF -> CC.O=C(O)CF | 91.0 ± 2.1 | -10.0 ± 0.5
CC1NCN1C -> C=NC.CC=N | 46.9 ± 0.4 | 5.2 ± 0.4
CC1NCN1C -> C/C=N\C.C=N | 49.0 ± 0.4 | 9.3 ± 0.4
CC1NCN1C -> C/C=N/C.C=N | 51.8 ± 2.0 | 5.8 ± 0.5
O=C1N=C2OCC2=C(F)O1 -> O=C=NC1=C(C(=O)F)CO1 | 1.2 ± 0.7 | -13.8 ± 0.7
NC1OC=C=NC(=O)O1 -> NC(=O)O/C=C/N=C=O | 40.0 ± 0.6 | -59.7 ± 0.7
NC1OC=C=NC(=O)O1 -> C#CNC(=O)OC(N)=O | 49.6 ± 0.7 | -40.9 ± 0.7
CC(C)CC(N)(NN)ON -> CC(C)C/C(=N\N)ON.N | 58.6 ± 0.7 | 5.7 ± 0.7
CC(C)CC(N)(NN)ON -> CC(C)C.N=C(NN)ON | 104.5 ± 0.7 | 5.8 ± 0.7
C=C(Cl)C#CC(N)O -> C=C(Cl)C#CC=O.N | 41.6 ± 0.6 | 10.8 ± 0.6
C=C(Cl)C#CC(N)O -> C=C(Cl)C#CC=N.O | 54.2 ± 0.6 | 11.2 ± 0.6
C=C(Cl)C#CC(N)O -> OC1[C-]=C=C(Cl)C[NH2+]1 | 60.2 ± 0.6 | 57.5 ± 0.6
C=C(Cl)C#CC(N)O -> C=C=C=C=C(N)O.Cl | 66.0 ± 0.6 | 26.6 ± 0.6
C=C(Cl)C#CC(N)O -> C#CC#CC(N)O.Cl | 70.9 ± 0.6 | 27.5 ± 0.6
C=C(Cl)C#CC(N)O -> CC(Cl)=C=C1NC1O | 72.8 ± 0.6 | 18.8 ± 0.6
C=C(Cl)C#CC(N)O -> C=C(Cl)/C=C1/OC1N | 76.8 ± 0.6 | -3.0 ± 0.6